Easiest reactions found, calculated (electronic energies, gas phase; reactants and products apart; closed-shell steps only; machine-learned potential)

reaction, reaction energy, barrier (kJ/mol)
BrC#CC1NO1.C=C(Cl)CO >> CC(Cl)(CO)C(Br)=C=C1NO1  -110 ± 3  156 ± 3
CC[C@]1(C)OC([SiH3])=C(C)[C@@H]1O >> CCC(C)/C(O)=C(/C)C(=O)[SiH3]  +31 ± 3  301 ± 3
C[C@H]1C[C@@H](F)CN=N1 >> CC1=NN=CC(F)C1.[H][H]  +104 ± 2  245 ± 2
C[C@H]1C[C@@H](F)CN=N1 >> C=CCC(F)CN=N  +65 ± 2  252 ± 2
C[C@H]1C[C@@H](F)CN=N1 >> CC1C=CCN=N1.F  +49 ± 2  253 ± 3
C[C@H]1C[C@@H](F)CN=N1 >> CC1CC=CN=N1.F  +45 ± 2  257 ± 2
C[C@H]1C[C@@H](F)CN=N1 >> C=CF.C=N/N=C/C  +135 ± 2  273 ± 2
C[C@H]1C[C@@H](F)CN=N1 >> C.FC1C=NN=CC1  +63 ± 2  306 ± 2
C[C@H]1C[C@@H](F)CN=N1 >> C[C@@H]1N=NCC[C@@H]1F  -1 ± 2  359 ± 2
C=CC(N=C=O)c1ccc(C)cc1 >> CC1=C[C@H]2C[C@@H]3[C@H](N=C=O)[C@]23C=C1  +171 ± 4  267 ± 9
C=CC(N=C=O)c1ccc(C)cc1 >> Cc1ccc(C2(N=C=O)CC2)cc1  +20 ± 4  281 ± 4
C=CC(N=C=O)c1ccc(C)cc1 >> C=C/C(=N/C=O)c1ccc(C)cc1  +43 ± 4  298 ± 4